Lowest calculated barriers found (gas phase, no zero-point energy; ±0.7 kcal/mol)

Start: CC(=O)N=C=C=C1OC1O
- CC(=O)N=C=CC(=O)C=O: ΔE = -47.6 kcal/mol, activation energy 11.6 kcal/mol
- CC(=O)N=C=C=C(O)C=O: ΔE = -30.8 kcal/mol, activation energy 15.4 kcal/mol